Calculated reactions, lowest barriers found (gas phase, electronic energies; closed-shell steps only; machine-learned potential, ±0.02 eV)

reactant: CC#CC1=C(Cl)BC1
product: CC#CC1=C(BCl)C1
barrier: 2.79 eV
reaction energy: -0.19 eV

reactant: CC[C@H]1COC(OC)=C[C@H]1C
product: CC[C@@H](C=O)[C@H](C)/C=C/OC
barrier: 4.67 eV
reaction energy: 0.45 eV

reactant: CC[C@H]1COC(OC)=C[C@H]1C
product: CO[C]OC[C@@H]1CCC[C@H]1C
barrier: 4.77 eV
reaction energy: 1.24 eV